Calculated reactions, lowest barriers found (gas phase, electronic energies; products apart; closed-shell steps only; machine-learned potential)

Start: C[C@@H](N)[C@@H]1CS1

| product | barrier (kcal/mol) | reaction energy (kcal/mol) |
|---|---|---|
| C/C(N)=C/CS | 58 ± 1 | -3 ± 1 |
| CC(N)/C=C/S | 60 ± 2 | +5 ± 1 |
| C=C(S)C(C)N | 61 ± 2 | +2 ± 1 |

Start: C[Si@@H]1C(=O)[C@H](Br)OC1=S

| product | barrier (kcal/mol) | reaction energy (kcal/mol) |
|---|---|---|
| C[SiH](C(=O)C=O)C(=S)Br | 28 ± 1 | +5 ± 1 |
| C[Si@H]1C(=S)O[C@H]1Br.[C-]#[O+] | 40 ± 1 | +9 ± 1 |
| C[Si]1=C(S)OC(Br)C1=O | 57 ± 1 | +27 ± 1 |
| C[SiH](C=S)C(=O)C(=O)Br | 61 ± 1 | +2 ± 1 |
| C[Si]1=C(O)C(Br)OC1=S | 73 ± 1 | +21 ± 1 |

Start: C=C[C@@H](O)C(=O)[C@@H](C)O

| product | barrier (kcal/mol) | reaction energy (kcal/mol) |
|---|---|---|
| C=C[C@H]1O[C@@]1(O)[C@@H](C)O | 57 ± 1 | +17 ± 1 |
| C[C@H]1O[C@H](C)[C@@H](O)C1=O | 57 ± 1 | -11 ± 1 |
| C=CC(=O)C(O)C=C.O | 72 ± 1 | +15 ± 1 |
| C.C=CC(O)C(=O)C=O | 95 ± 1 | +19 ± 1 |
| C=CC=O.CC(O)C=O | 98 ± 1 | +18 ± 1 |